Calculated relative energies of isomers, kJ/mol (gas phase, no zero-point energy; best shapes found; ±2 kJ/mol)

| isomer | energy |
|---|---|
| C=C(C[SiH2]F)C1CS1 | 0 |
| FCC1=CCS[SiH2]C1 | 65 |
| C=CC(CF)C[SiH]=S | 97 |
| C=C/C(=C\[SiH2]S)CF | 127 |